Easiest reactions found, calculated (gas phase, no zero-point energy; reactants and products apart; closed-shell steps only; ±0.5 kcal/mol)

**N=C1[C-]=[NH+]C1=O.NSC=O**
* N=C1[C@@]2(NSC=O)N[C@]12O, Ea = 29 kcal/mol; ΔE = 6 kcal/mol
* N=C1[C@@]23N[C@]12OC(SN)O3, Ea = 47 kcal/mol; ΔE = 28 kcal/mol

---

**C=C(C)N(C#CNC)COC**
* C=C1CC(NC)[C]N1COC, Ea = 57 kcal/mol; ΔE = -2 kcal/mol

---

**C=C=C1C[C@@H](CO)[C@@H]1O**
* CC#CCC(C=O)CO, Ea = 35 kcal/mol; ΔE = -16 kcal/mol
* C#CC1=CC(CO)C1.O, Ea = 73 kcal/mol; ΔE = 15 kcal/mol
* C=C=C(C=O)CCCO, Ea = 80 kcal/mol; ΔE = -17 kcal/mol